Substituent effects on [R]CS(=O)(=O)Cl with hydroxyborane (addition), calculated (gas phase, electronic energies; relative to separate molecules; lowest routes found; ±0.03 eV)

R = hydroxy: BO.O=S(=O)(Cl)CO → BOS(=O)(O)(Cl)CO

barrier relative to R = H, reaction energy (eV)
2-furyl: 0.05, 1.53
difluoromethyl: 0.42, 1.99
4-aminophenyl: -0.08, 1.53
hydroxy: -0.01, 1.66
H: 0.00, 1.60
fluoro: 0.25, 1.72
(R = H: 1.84 eV)